Computed reactions, easiest found (gas phase, no zero-point energy; products apart; ±0.03 eV)

product, reaction energy, barrier (eV)

# C[C@@H]1C[C@](C)(O)C1=S
CC(=O)[C@]1(S)C[C@H]1C	-0.22	0.99
C/C=C(\S)CC(C)=O	-0.50	1.79
C=CCC(C)(O)C=S	0.14	2.79
CC(=O)C(=S)C(C)C	-0.51	3.38

---

# COC1=NC(=O)C1(C=N)NO
CO/C(N=C=O)=C(\C=N)NO	-0.34	1.28  (ring opening)
COC1=C(C=N)C(=O)N1.N=O	1.88	2.33
CO/C(O)=N/C(=O)C(=N)C=N	-2.59	2.67
COC#N.N=CC(=C=O)NO	1.35	2.69  (retro-[2+2] cycloaddition)

---

# CC(Br)OC(=O)C=O
C=CBr.O=CC(=O)O	0.69	2.30
O=CC(=O)OCCBr	0.00	3.23

---

# C=C(NC(N)(Cl)Br)ON
Br.C=C(NC(=N)Cl)ON	0.40	0.68  (loss of hydrogen bromide)
CC(=N)ON.N=C(Cl)Br	0.16	1.61